Calculated reaction path (gas phase, electronic energies; from a machine-learned potential, ±2 kJ/mol)

CCC(=O)OCCCl → C=CCl.CCC(=O)O

Start (Å)
C -0.93 2.46 -0.52
C 0.05 1.47 -1.14
C 0.50 0.45 -0.13
O 1.57 0.43 0.42
O -0.47 -0.45 0.11
C -0.15 -1.45 1.08
C 0.74 -2.53 0.52
Cl -0.06 -3.41 -0.81
H -1.23 3.20 -1.26
H -0.47 2.98 0.32
H -1.82 1.95 -0.16
H 0.94 1.98 -1.50
H -0.42 0.95 -1.97
H -1.11 -1.86 1.39
H 0.36 -0.99 1.93
H 1.66 -2.12 0.13
H 0.97 -3.26 1.29

Saddle point (Å), 226 kJ/mol above the start
C -0.83 2.51 -0.56
C 0.13 1.48 -1.14
C 0.39 0.31 -0.23
O 1.52 -0.27 -0.33
O -0.51 -0.06 0.57
C -0.36 -1.79 1.27
C 0.71 -2.48 0.70
Cl 0.34 -3.54 -0.67
H -1.01 3.31 -1.27
H -0.42 2.94 0.35
H -1.79 2.05 -0.31
H 1.09 1.92 -1.40
H -0.28 1.06 -2.06
H -1.38 -1.97 0.96
H -0.24 -1.43 2.28
H 1.31 -1.36 0.17
H 1.47 -2.89 1.35

Product (Å), +49 kJ/mol from the start
C -0.97 2.88 -0.81
C -0.01 1.79 -1.25
C 0.01 0.62 -0.30
O 0.95 -0.28 -0.65
O -0.71 0.48 0.65
C 0.00 -2.52 1.67
C 0.95 -3.27 1.12
Cl 0.75 -4.06 -0.41
H -0.95 3.70 -1.53
H -0.70 3.26 0.17
H -1.98 2.49 -0.75
H 1.02 2.16 -1.33
H -0.26 1.39 -2.23
H -0.95 -2.35 1.19
H 0.19 -2.04 2.62
H 0.89 -1.01 -0.01
H 1.91 -3.45 1.57

Bond lengths, start to saddle to product (Å; atoms in order): O5–C6 1.43, 1.88, 3.25; C7–H16 1.08, 1.38, 2.53; O4–H16 2.57, 1.21, 0.97


C[C@@H]1N[C@]1(O)Br → CC(N)C(=O)Br

Start (Å)
C -1.48 -0.43 -0.29
C -0.33 0.53 -0.22
N 0.98 0.19 -0.86
C 0.89 0.29 0.57
O 1.51 1.35 1.15
Br 1.08 -1.34 1.60
H -1.96 -0.35 -1.26
H -1.15 -1.45 -0.13
H -2.22 -0.19 0.48
H -0.57 1.58 -0.35
H 0.97 -0.79 -1.14
H 2.45 1.29 0.96

Saddle point (Å), 168 kJ/mol above the start
C -1.38 -0.42 -0.32
C -0.29 0.55 -0.01
N 1.06 0.26 -0.64
C 0.84 0.27 0.90
O 1.65 1.25 1.23
Br 0.90 -1.39 1.87
H -1.77 -0.24 -1.32
H -1.03 -1.45 -0.24
H -2.20 -0.29 0.39
H -0.54 1.60 -0.07
H 1.13 -0.59 -1.17
H 1.79 1.12 -0.10

Product (Å), -122 kJ/mol from the start
C -1.31 -0.13 -0.18
C 0.06 0.53 -0.12
N 0.90 0.04 -1.18
C 0.64 0.35 1.29
O 0.76 1.16 2.13
Br 1.23 -1.52 1.64
H -1.76 0.11 -1.13
H -1.21 -1.21 -0.09
H -1.95 0.23 0.63
H -0.04 1.61 -0.22
H 1.03 -0.96 -1.11
H 1.82 0.47 -1.16

Bond lengths, start to saddle to product (Å; atoms in order): N3–C4 1.44, 1.55, 2.50; O5–H12 0.96, 1.34, 3.53; N3–H12 2.59, 1.25, 1.01


C=C(/C=N\CN)S[SiH3] → [SiH3]SC1=C[N-]C[NH2+]C1 (ring closure (ring of 6))

Start (Å)
C 0.31 -1.53 1.22
C -0.16 -1.29 -0.01
C 0.58 -0.52 -1.03
N 1.10 0.64 -0.93
C 0.99 1.38 0.32
N 2.21 1.15 1.08
S -1.67 -2.06 -0.56
Si -2.76 -0.32 -1.14
H -0.25 -2.14 1.92
H 1.26 -1.12 1.52
H 0.66 -1.01 -2.00
H 0.14 1.06 0.93
H 0.85 2.43 0.04
H 2.24 1.79 1.87
H 3.01 1.38 0.50
H -2.86 0.62 -0.00
H -4.09 -0.81 -1.53
H -2.11 0.37 -2.27

Saddle point (Å), 134 kJ/mol above the start
C 0.87 -1.05 0.95
C 0.09 -1.13 -0.22
C 0.67 -0.50 -1.36
N 1.37 0.60 -1.23
C 1.03 1.37 -0.06
N 1.29 0.75 1.27
S -1.45 -2.00 -0.24
Si -2.74 -0.37 -0.65
H 0.45 -1.42 1.88
H 1.93 -1.25 0.82
H 0.55 -0.92 -2.36
H -0.05 1.56 -0.06
H 1.55 2.33 -0.11
H 0.76 1.22 2.00
H 2.28 0.78 1.51
H -2.62 0.67 0.40
H -4.13 -0.87 -0.69
H -2.40 0.25 -1.94

Product (Å), +74 kJ/mol from the start
C 0.41 -0.32 1.10
C 0.03 -0.71 -0.30
C 0.68 -0.19 -1.39
N 1.50 0.88 -1.39
C 1.38 1.58 -0.20
N 1.59 0.59 1.03
S -1.02 -2.13 -0.42
Si -2.85 -1.05 -0.52
H -0.37 0.20 1.65
H 0.71 -1.19 1.68
H 0.56 -0.69 -2.35
H 0.37 1.97 0.01
H 2.14 2.36 -0.08
H 1.76 1.06 1.91
H 2.42 0.05 0.77
H -2.94 -0.11 0.63
H -3.97 -2.01 -0.45
H -2.94 -0.27 -1.76

Bond lengths, start to saddle to product (Å; atoms in order): C1–N6 3.29, 1.87, 1.49